Lowest calculated barriers found (gas phase, no zero-point energy; reactants and products apart; closed-shell steps only; machine-learned potential)

reaction, barrier, reaction energy (kJ/mol)
B.ClC/C=C/c1ccco1 -> BC1(/C=C/CCl)CC=CO1 | 26 ± 3 | -40 ± 3
B.ClC/C=C/c1ccco1 -> ClCC/C=C1/[O+]=C[C@@H]2[BH2-][C@H]12 | 66 ± 3 | -68 ± 3
B.ClC/C=C/c1ccco1 -> BC1(/C=C/CCl)C=CCO1 | 119 ± 3 | -22 ± 3
CC(=O)N/C=C/CCl -> C/C(O)=N\C=C\CCl | 187 ± 2 | +51 ± 2
CC(=O)N/C=C/CCl -> C=C(O)N/C=C/CCl | 290 ± 2 | +102 ± 2
CC(=O)N/C=C/CCl -> CC(=O)/N=C/CCCl | 305 ± 2 | +32 ± 2
CC(=O)N/C=C/CCl -> CC(=O)/N=C\CCCl | 338 ± 2 | +36 ± 2
CC(=O)N/C=C/CCl -> C=C=O.N=CCCCl | 349 ± 3 | +161 ± 2
CC(=O)N/C=C/CCl -> C.O=C=N/C=C/CCl | 362 ± 2 | +73 ± 2
CC1OC[Si](C)(C)N1N -> CCOC[Si](C)(C)N=N | 286 ± 9 | +84 ± 3
CC1OC[Si](C)(C)N1N -> CC(=O)N(N)[Si](C)(C)C | 321 ± 9 | -130 ± 3
CC1OC[Si](C)(C)N1N -> C/C=N/[Si](C)(C)CON | 353 ± 9 | +92 ± 3
CC1OC[Si](C)(C)N1N -> CC(N=N)OC[SiH](C)C | 359 ± 3 | +124 ± 3
FC(F)(F)/C=C/CCl.NN -> NNC(CCl)CC(F)(F)F | 145 ± 3 | -106 ± 3
FC(F)(F)/C=C/CCl.NN -> NNC(CCCl)C(F)(F)F | 188 ± 3 | -102 ± 3
CCC1(O)CC(O)=N1 -> C=C(O)/N=C(/O)CC | 111 ± 2 | -25 ± 2
CCC1(O)CC(O)=N1 -> C=C(O)/N=C(\O)CC | 161 ± 2 | -31 ± 2
CCC1(O)CC(O)=N1 -> CCC1(O)CC(=O)N1 | 203 ± 2 | -66 ± 2
CCC1(O)CC(O)=N1 -> CCC(=O)CC(=N)O | 233 ± 2 | -76 ± 2
CC1(C)CC(S)=NC2=C1C2 -> CC1(C)C=C(S)N=C2CC21 | 178 ± 3 | -58 ± 3
CC1(C)CC(S)=NC2=C1C2 -> CC1=C2CC2=NC(C)(S)C1 | 253 ± 3 | +12 ± 3
CC1(C)CC(S)=NC2=C1C2 -> C[C@@]12C[C@@H](S)N=C3C[C@]31C2 | 283 ± 3 | +18 ± 3
CC1(C)CC(S)=NC2=C1C2 -> CC(C)(C)C1=C(N=C=S)C1 | 322 ± 3 | -57 ± 3
CC1(C)CC(S)=NC2=C1C2 -> CC1(C)CC(S)N=C2C=C21 | 352 ± 3 | +28 ± 3
C=CSCC(=C)CCO -> C=C(CCO)CCC=S | 101 ± 3 | -14 ± 3
C=CSCC(=C)CCO -> C=CSCC(=C)C.C=O | 190 ± 3 | +71 ± 3
C=CSCC(=C)CCO -> C=C(C)CCO.C=C=S | 193 ± 3 | +79 ± 3
C=CSCC(=C)CCO -> C=CSCC1(C)CCO1 | 281 ± 3 | +18 ± 3
C=CSCC(=C)CCO -> C=CSCC(=C)C=C.O | 281 ± 3 | +36 ± 3
C=CSCC(=C)CCO -> C=CSCC1CCOC1 | 325 ± 3 | -32 ± 3
CC(=O)C/C=C\CCl.NN -> CC(O)(C/C=C\CCl)NN | 125 ± 3 | -58 ± 3
CC(=O)C/C=C\CCl.NN -> CC(=O)CC(CCCl)NN | 202 ± 3 | -96 ± 3
CC(=O)C/C=C\CCl.NN -> CC(=O)CCC(CCl)NN | 232 ± 3 | -93 ± 3
CC(=O)C/C=C\CCl.NN -> C.NNC(=O)C/C=C\CCl | 283 ± 3 | -79 ± 3